Dissociation: 4 computed examples (gas phase, no zero-point energy; products in contact; closed-shell steps only; from a machine-learned potential)

(reaction energy, barrier; kJ/mol)
CCC(S)(NO)C(=C=S)OC>>CCC(=[SH+])C(=C=S)OC.[NH-]O  209 ± 9  231 ± 9
NON(O)N1CC1(N)CCS>>NC1(CCS)C/[N+]1=N\O.N[O-]  37 ± 9  88 ± 9
CC/C(N)=C(\N)Cl>>CCC(N)=C=[NH2+].[Cl-]  124 ± 2  149 ± 2
NCC1=CN(ON)N1>>NCC1=CN=[NH+]1.N[O-]  48 ± 9  80 ± 9